Computed reactions and their energies (electronic energies, gas phase; from a machine-learned potential, ±0.5 kcal/mol)

C=NC1NB1NC

| product | reaction energy (kcal/mol) |
|---|---|
| CNB1CN=CN1 | -52.0 |
| C=[NH+]C1N=[B-]1NC | 33.3 |
| C=NCNB=NC | -5.3 |